Calculated reactions, lowest barriers found (electronic energies, gas phase; reactants and products apart; closed-shell steps only; from a machine-learned potential)

From C=C[C@@]1(C#N)O[C@@H]1O
→ C=CC(=C=N)OC=O: barrier 1.78 ± 0.02 eV   energy change 0.06 ± 0.02 eV
→ C=CC(O)(C#N)C=O: barrier 1.81 ± 0.02 eV   energy change -0.56 ± 0.02 eV
→ C/C=C(/C#N)C(=O)O: barrier 2.18 ± 0.02 eV   energy change -1.87 ± 0.02 eV
→ C/C=C(/C#N)OC=O: barrier 2.31 ± 0.09 eV   energy change -1.13 ± 0.02 eV

* * *

From C[C@@H]1[C@H](N)CNC1(C)C
→ CC1[C-](N)C[NH2+]C1(C)C: barrier 3.32 ± 0.03 eV   energy change 2.95 ± 0.03 eV
→ C.CC1=C(C)C(N)CN1: barrier 4.04 ± 0.03 eV   energy change 0.55 ± 0.03 eV
→ CNC(C)(C)C(C)C=N: barrier 4.22 ± 0.03 eV   energy change 0.61 ± 0.03 eV

* * *

From N=NC(=O)F.OCCC(F)S
→ [O-]/C(F)=N\[NH2+]SC(F)CCO: barrier 0.96 ± 0.03 eV   energy change -0.30 ± 0.03 eV
→ N=N[C@@](O)(F)OCC[C@@H](F)S: barrier 1.37 ± 0.03 eV   energy change -0.49 ± 0.03 eV
→ OCCC(F)(S)N/N=C(\O)F: barrier 2.45 ± 0.03 eV   energy change -0.99 ± 0.03 eV

* * *

From C=C(C)C1(P)NC(=C=C=O)S1
→ C=C(C)/C(P)=[NH+]/C([S-])=C=C=O: barrier 1.33 ± 0.09 eV   energy change 0.36 ± 0.03 eV
→ C=C(C)C1(P)N=C(C=C=O)S1: barrier 2.12 ± 0.03 eV   energy change -0.49 ± 0.03 eV
→ C=C(C)C(=P)SC(N)=C=C=O: barrier 2.26 ± 0.03 eV   energy change -0.27 ± 0.03 eV
→ C=C(C)C(=P)NC(=S)C=C=O: barrier 2.26 ± 0.03 eV   energy change -0.90 ± 0.03 eV

* * *

From CN(N)CF.NC(O)=C=C=O
→ CN(N)C(F)/C([C]O)=C(/N)O: barrier 2.76 ± 0.03 eV   energy change 0.20 ± 0.03 eV

* * *

From CC1CCN1C(=C=C=O)C=O
→ C=CCC/N=C(\C=O)C=C=O: barrier 1.92 ± 0.03 eV   energy change -0.26 ± 0.03 eV
→ C/C=N/C(=C=C=O)C=O.C=C: barrier 3.27 ± 0.03 eV   energy change 1.19 ± 0.03 eV